Calculated reactions, lowest barriers found (electronic energies, gas phase; products apart; closed-shell steps only; from a machine-learned potential, ±0.6 kcal/mol)

{"reactant": "CC(=O)CCC(=O)/C=C(\\C)[O-]", "reactions_kcal_mol": [{"product": "CC(=O)CC(=O)C/C=C(/C)[O-]", "barrier": 36, "reaction_energy": 14, "type": "[1,4] hydrogen shift"}, {"product": "CC(=O)CC(=O)C/C=C(\\C)[O-]", "barrier": 39, "reaction_energy": 21, "type": "[1,4] hydrogen shift"}, {"product": "CC(=O)C/C=C(\\[O-])CC(C)=O", "barrier": 67, "reaction_energy": 12, "type": "[1,3] hydrogen shift"}, {"product": "C=C([O-])CC(=O)CCC(C)=O", "barrier": 72, "reaction_energy": 17, "type": "[1,3] hydrogen shift"}]}

{"reactant": "C=CC(CN)OC#N", "reactions_kcal_mol": [{"product": "NC/C=C/CN=C=O", "barrier": 18, "reaction_energy": -23, "type": "[3,3] sigmatropic shift"}, {"product": "C=C/C=C/N.N=C=O", "barrier": 30, "reaction_energy": -15, "type": "loss of isocyanic acid"}, {"product": "C=C=CCN.N=C=O", "barrier": 44, "reaction_energy": 4, "type": "loss of isocyanic acid"}, {"product": "NC[C@H]1C[C@@H]1N=C=O", "barrier": 47, "reaction_energy": -17}, {"product": "C=CC1CNC(=N)O1", "barrier": 56, "reaction_energy": -23}, {"product": "C/C=C/OC#N.C=N", "barrier": 57, "reaction_energy": 24}]}

{"reactant": "C=C(C(C)=N)C(C)N", "reactions_kcal_mol": [{"product": "CC(=N)[C@]1(C)N[C@@H]1C", "barrier": 78, "reaction_energy": 8}, {"product": "C=C(N)C(=C)C(C)N", "barrier": 89, "reaction_energy": 5, "type": "[1,3] hydrogen shift"}, {"product": "C.C=C(C#N)C(C)N", "barrier": 102, "reaction_energy": 5, "type": "loss of methane"}]}